Computed reactions and their energies (electronic energies, gas phase; products apart; from a machine-learned potential)

reaction, reaction energy (kJ/mol)
CBS/C(=N/C)OCO >> C=O.CBSC(=O)NC  -36 ± 3
CBS/C(=N/C)OCO >> C=O.CBS/C(O)=N/C  +49 ± 3
C[C@H](F)/C(CS)=C1/C[C@@H](N)O1 >> CC(F)/C(CS)=C(\O)CC=N  -27 ± 3
C[C@H](F)/C(CS)=C1/C[C@@H](N)O1 >> C=C(OC=N)[C@@H](CS)[C@H](C)F  -11 ± 3
N#CC1=NC1OP[SiH3] >> N#C/C(C=O)=N/P[SiH3]  -118 ± 2
N#CC1=NC1OP[SiH3] >> [C-]#[N+]C(C#N)OP[SiH3]  -45 ± 2
CC1(C=O)CCSNO1 >> C/C(=C/O)CCSN=O  +35 ± 3
CC1(C=O)CCSNO1 >> CC1=COSCC1.N=O  +172 ± 9
CC1(C=O)CCSNO1 >> CC(=C=O)CCSNO  +58 ± 3
CCOC(C)(Cl)C#CF >> CCOC(C)=C=C(F)Cl  -72 ± 3
CCOC(C)(Cl)C#CF >> C=C(C#CF)OCC.Cl  +68 ± 3
CCOC(C)(Cl)C#CF >> CC(Cl)=C=CF.CC=O  -28 ± 3
CCOC(C)(Cl)C#CF >> CC1=C(Cl)C(F)CCO1  -233 ± 3
CCOC(C)(Cl)C#CF >> C=C.CC(O)(Cl)C#CF  +80 ± 3
C=C(O)/C(Cl)=C\P >> OC1=C(Cl)C(P)C1  +19 ± 2
NCN(CC=S)/C(F)=C\Br >> C=N.F/C(CBr)=N\CC=S  +33 ± 3
NCN(CC=S)/C(F)=C\Br >> C=N.F/C(=C/Br)NCC=S  +74 ± 3
CC(=O)N=C=CN >> C/C(O)=N/C#CN  +36 ± 2
CC(=O)N=C=CN >> CC(=O)C(N)C#N  -105 ± 2
CC(=O)N=C=CN >> Cc1ncc(N)o1  -134 ± 2
CC(=O)N=C=CN >> C=C=O.N#CCN  +6 ± 2